Isomers, calculated energies in eV (gas phase, electronic energies; best shapes found; ±0.03 eV)

| isomer | energy |
|---|---|
| CN=C=C1CCOC(F)C1 | 0.00 |
| CN=C=C(CC=O)CCF | 0.35 |
| CN=C=C(/C=C/F)CCO | 0.72 |
| C=NC#CCCOC(C)F | 1.11 |